Computed activation energies (gas phase, no zero-point energy; closed-shell steps only)

# COC/C=N/C1(S)NO1
- COC/C=[NH+]/C1([S-])NO1: barrier 30.6 ± 0.6 kcal/mol
- COC/C=N/C(=O)NS: barrier 32.7 ± 2.1 kcal/mol
- COC/C=N/C(=S)NO: barrier 34.7 ± 0.6 kcal/mol
- COC/C=N/C(=S)ON: barrier 44.0 ± 0.6 kcal/mol
- C=CNC1(S)NO1.C=O: barrier 55.1 ± 0.6 kcal/mol
- COC/C=N/C1(N)OS1: barrier 55.8 ± 2.1 kcal/mol


# C/N=C(CN)\C(=C\CS)OC
- C=O.CNC(=C=CCS)CN: barrier 66.1 ± 0.8 kcal/mol


# CS/C=N/CN
- CN(C=S)CN: barrier 60.6 ± 0.5 kcal/mol
- C=N.CSC=N: barrier 61.7 ± 0.4 kcal/mol
- C=NC(N)SC: barrier 70.0 ± 0.4 kcal/mol